Calculated relative energies of isomers, kJ/mol (gas phase, electronic energies; best shapes found)

C=C([O-])CC1CC1  0
C=C(O)C/C=C/[CH2-]  58 ± 1
C=C(O)[CH-]C1CC1  119 ± 1
C=C1CC([CH2-])CO1  132 ± 1
C=C1C[CH-]CCO1  154 ± 8
[CH-]=C(O)CC1CC1  171 ± 1
C=C(O)CC1[CH-]C1  174 ± 1
C=C1CC(C[CH2-])O1  208 ± 8

N=CCCSNC=O  0
OC1N=CCCSN1  22 ± 2
NSCC/C=N\C=O  23 ± 2
N=CCCS/N=C/O  34 ± 2

CC1(O)CCN=C1N  0
CCNC(=N)C(C)=O  20 ± 2
CC/N=C(/N)C(C)=O  52 ± 2
C/C=N/C(N)=C(/C)O  80 ± 2
C=C(O)/C(N)=N\CC  88 ± 2
C/C=N\C(N)=C(\C)O  105 ± 2
C/C=[NH+]/C(N)=C(/C)[O-]  128 ± 2
CCN1C(=N)C1(C)O  187 ± 2
CC/N=C1/NC1(C)O  192 ± 2

C/C([O-])=C\C(F)(F)F  0
CC([O-])(F)C=C(F)F  98 ± 2
[CH2-]/C(O)=C\C(F)(F)F  119 ± 2
C/C(O)=[C-]\C(F)(F)F  150 ± 2